Isomers, calculated energies in kcal/mol (gas phase, electronic energies; best shapes found; ±0.5 kcal/mol)

| isomer | energy |
|---|---|
| O=C1CCC(Cl)N1 | 0 |
| O=C1CC(Cl)CN1 | 4 |
| OC1=NC(Cl)CC1 | 13 |
| CCC(Cl)N=C=O | 14 |
| CCC(=O)/N=C\Cl | 25 |
| N=C(Cl)CCC=O | 28 |
| NC(Cl)CC=C=O | 33 |
| N[C@@H](Cl)[C@@H]1CC1=O | 54 |

---

| isomer | energy |
|---|---|
| CC(=O)/C(O)=C\O | 0 |
| C/C(O)=C(\O)C=O | 2 |
| CC(O)C(=O)C=O | 5 |
| C[C@@H]1O[C@H](O)C1=O | 15 |

---

| isomer | energy |
|---|---|
| CCC(NN)C(=O)CN | 0 |
| CCC(NN)/C(O)=C/N | 7 |
| CC/C(NN)=C(/O)CN | 8 |
| CC[C@@H]1N(N)[C@@]1(O)CN | 18 |

---

| isomer | energy |
|---|---|
| C[C@@H]1C=N[C@H]1CBO | 0 |
| C[C@H](C=O)[C@@H]1CBN1 | 0 |
| C[C@@H]1[C@@H](O)N2BC[C@@H]12 | 29 |

---

| isomer | energy |
|---|---|
| CC1=C([C@@H]2C[C@H]2C)CCC1 | 0 |
| C=C(C=C(C)C)/C(C)=C\C | 8 |
| C=C(C)/C=C(C)/C(C)=C\C | 10 |
| C=C(/C(C)=C\C)/C(C)=C\C | 10 |
| C=C(/C(C)=C\C)[C@@H]1C[C@H]1C | 18 |
| C=C/C(C)=C(\C)[C@@H]1C[C@H]1C | 18 |

---

| isomer | energy |
|---|---|
| CC[C@@H]1S[C@@]1(C)CC | 0 |
| CC[C@@H]1CS[C@H]1CC | 4 |
| CC[C@@H]1CS[C@@H]1CC | 5 |
| C=C(CC)CC(C)S | 7 |
| C=C(CC)C(S)CC | 7 |

---

| isomer | energy |
|---|---|
| N#C/C(Br)=C1\CN1 | 0 |
| N#C[C@@]1(Br)[C@H]2CN21 | 11 |
| N=C1CN=C=C1Br | 37 |
| N=C=C(Br)C1=CN1 | 56 |

---

| isomer | energy |
|---|---|
| N[C@@H]1CC[C@@H](O)SC1 | 0 |
| CCC(N)CSC=O | 6 |
| NC(CS)CCC=O | 12 |
| CCC(O)SCC=N | 16 |

---

| isomer | energy |
|---|---|
| C=NC(=O)/C=N\C#N | 0 |
| OC1=CN=C=NC=N1 | 12 |
| C=NC(O)=C=NC#N | 28 |
| O=C1C2N=C=NCN12 | 41 |
| C=N[C@@]12N=C=N[C@@H]1O2 | 73 |

---

| isomer | energy |
|---|---|
| CC/C(N)=C1\C(=O)CCC1=S | 0 |
| C/C=C(\N)C(=C=O)C(=S)CC | 39 |
| CCC(=S)[C@@H]1C(=N)[C@@H](C)C1=O | 46 |